Isomers, calculated energies in kcal/mol (gas phase, electronic energies; best shapes found; machine-learned potential)

N[C@H]1C[C@H](CF)[C@H](Cl)C1  0.0
C[C@@H](Cl)[C@@H](CF)CC=N  12.5 ± 0.6
C[C@H](CF)[C@H](Cl)CC=N  13.0 ± 0.6

CC1=CCCC(C)(C)S1  0.0
CC(=S)CCC=C(C)C  19.9 ± 0.6
C=C(C)CCCC(C)=S  20.5 ± 0.6
C=C(C)CC/C=C(/C)S  23.1 ± 0.6
CC#CCCC(C)(C)S  34.2 ± 0.6
C=C=CCCC(C)(C)S  38.2 ± 0.6

B/C=C\[SiH](S)CC  0.0
BC[C@H]1S[Si@@H]1CC  7.1 ± 0.5
BCC1[SH+][Si-]1CC  41.0 ± 0.5
BCC(S)/[SiH]=C/C  50.2 ± 0.5

CCC(O)(F)CN([SiH3])[SiH2]C  0.0
CCC(F)(CN(C)[SiH3])O[SiH3]  10.3 ± 0.7
CCC(O)(F)CN([SiH3])C[SiH3]  32.5 ± 0.7

O=C(O)C\C=C/C=C/C=C/Cl  0.0
O=C(O)/C=C/C=C\C/C=C/Cl  2.9 ± 0.8
O=C1CC=CCC(/C=C/Cl)O1  3.5 ± 0.8
O=C(O)C[C@H]1[C@@H](Cl)[C@@H]2[C@H]3[C@H]1[C@@H]23  10.6 ± 0.8
O[C@]12C[C@H](C=C[C@@H]1/C=C/Cl)O2  24.9 ± 0.8

C=CC1=C(CN)C(=C)CC1  0.0
C=C=C(CN)C(C=C)C=C  40.9 ± 0.7
C#C[C@@]1(CN)[C@@H](C)[C@H]1C=C  42.6 ± 0.7
C=C=C(CN)C1(C=C)CC1  45.2 ± 0.7

CCC/C(=N\O)C(C)=N  0.0
CCCC(=C=N)N(C)O  35.2 ± 0.6
CCCC(C#[NH+])N(C)[O-]  54.5 ± 2.1

CN[C@]1(F)CC=C[C@H](C)C1=O  0.0
C[C@@H]1C(=O)[C@@]2(F)CC[C@@H]1N2C  0.2 ± 0.8
C/C=C\C(C)C(=O)/C(F)=N/C  15.2 ± 0.8
C[C@H]1C[C@@H]2C[C@](F)(C1=O)N2C  16.6 ± 0.8
CN[C@]1(F)C=C[C@H]2[C@H](C)[C@]21O  22.9 ± 0.8

CCC1=CC(=O)C1O  0.0
C/C=C1\CC(O)=CO1  0.3 ± 0.3
C/C=C1/CC(=O)C1O  4.4 ± 0.3
CCC(=O)C1CC1=O  4.9 ± 0.3
CC[C@]12CC(=O)[C@H]1O2  14.8 ± 0.3
C=C(CC)OC=C=O  18.5 ± 0.3

COC1C(C)=C1C=N  0.0
C=C1/C(=C\N)C1OC  4.5 ± 0.6
CON/C=C1C=C\1C  46.2 ± 0.6